Calculated reaction path (electronic energies, gas phase; ±0.8 kcal/mol)

CC[SiH]1SCCOC1=S → CC[SiH]1OCCS1.[C-]#[S+]

Reactant (Å):
C -2.93 0.55 -0.10
C -1.83 -0.37 0.43
Si -0.36 -0.43 -0.72
S 0.54 1.49 -0.93
C 1.81 1.23 0.35
C 2.73 0.06 0.07
O 2.19 -1.23 0.39
C 0.96 -1.58 -0.01
S 0.45 -3.11 0.21
H -3.78 0.58 0.59
H -3.30 0.21 -1.07
H -2.57 1.57 -0.22
H -1.48 -0.03 1.41
H -2.20 -1.39 0.56
H -0.75 -0.90 -2.06
H 1.35 1.12 1.34
H 2.40 2.14 0.36
H 3.61 0.12 0.69
H 3.03 0.07 -0.98

Transition state (Å), 31.8 kcal/mol above it:
C -2.85 0.37 0.49
C -1.58 -0.43 0.78
Si -0.36 -0.38 -0.64
S 0.54 1.46 -1.31
C 1.90 1.49 -0.10
C 2.31 0.05 0.17
O 1.14 -0.70 0.40
C 0.66 -2.01 -0.91
S 1.70 -3.08 -1.29
H -3.56 0.30 1.32
H -3.34 0.02 -0.41
H -2.61 1.43 0.34
H -1.09 -0.08 1.69
H -1.83 -1.48 0.96
H -1.26 -0.51 -1.83
H 1.57 1.97 0.82
H 2.72 2.06 -0.52
H 2.95 -0.02 1.05
H 2.85 -0.36 -0.69

Product (Å), at 12.1 kcal/mol:
C -2.85 0.24 0.10
C -1.53 -0.32 0.63
Si -0.12 -0.02 -0.53
S 0.39 2.05 -0.78
C 1.82 1.80 0.34
C 2.37 0.40 0.10
O 1.31 -0.54 0.11
C 0.09 -3.43 -0.58
S 1.26 -4.32 -1.03
H -3.67 0.06 0.80
H -3.12 -0.21 -0.85
H -2.78 1.32 -0.05
H -1.28 0.12 1.60
H -1.61 -1.40 0.79
H -0.41 -0.61 -1.85
H 1.50 1.92 1.37
H 2.56 2.56 0.10
H 3.06 0.12 0.90
H 2.90 0.36 -0.85

Changing bonds at start, saddle and product (Å; atoms numbered as listed): Si3–C8 1.89, 1.95, 3.42; O7–C8 1.34, 1.92, 3.21; Si3–O7 2.90, 1.86, 1.65


C=CC(N/C=C\F)C1CCC1 → N=CC(F)C/C=C/C1CCC1 ([3,3] sigmatropic shift)

Reactant (Å):
C 0.34 -3.77 -0.73
C 0.74 -2.51 -0.62
N -0.09 -1.40 -0.66
C 0.28 -0.26 0.18
C 0.31 -0.58 1.64
C 1.39 -0.45 2.42
F -0.98 -4.05 -0.84
C -0.66 0.89 -0.11
C -0.31 2.28 0.46
C -0.81 2.90 -0.86
C -0.66 1.51 -1.53
H 0.98 -4.64 -0.78
H 1.80 -2.31 -0.53
H -1.07 -1.64 -0.57
H 1.29 0.05 -0.13
H -0.62 -0.94 2.07
H 2.33 -0.10 2.01
H 1.36 -0.69 3.47
H -1.68 0.61 0.18
H 0.77 2.38 0.56
H -0.78 2.59 1.39
H -1.85 3.20 -0.79
H -0.24 3.73 -1.28
H 0.32 1.39 -1.99
H -1.42 1.19 -2.23

Transition state (Å), 32.9 kcal/mol above it:
C 0.75 -3.14 0.33
C 0.90 -2.30 -0.77
N 0.01 -1.32 -1.03
C 0.31 -0.02 0.23
C 0.16 -0.77 1.42
C 1.10 -1.74 1.74
F -0.52 -3.49 0.68
C -0.67 1.05 -0.12
C -0.42 2.48 0.44
C -0.92 3.04 -0.90
C -0.63 1.67 -1.54
H 1.44 -3.94 0.53
H 1.91 -2.15 -1.13
H -0.91 -1.62 -0.69
H 1.33 0.22 -0.06
H -0.84 -0.85 1.84
H 2.14 -1.55 1.52
H 0.94 -2.36 2.61
H -1.68 0.73 0.12
H 0.65 2.65 0.57
H -0.94 2.76 1.35
H -1.99 3.24 -0.87
H -0.41 3.91 -1.31
H 0.38 1.62 -1.94
H -1.32 1.27 -2.28

Product (Å), at -10.2 kcal/mol:
C 0.61 -3.20 0.20
C 0.76 -2.78 -1.23
N -0.13 -2.83 -2.13
C 0.36 0.29 0.55
C -0.03 -0.90 1.00
C 0.90 -2.07 1.18
F -0.69 -3.65 0.41
C -0.55 1.45 0.33
C -0.15 2.84 0.89
C -0.74 3.48 -0.38
C -0.58 2.11 -1.07
H 1.27 -4.04 0.40
H 1.75 -2.41 -1.49
H -0.99 -3.20 -1.74
H 1.40 0.45 0.31
H -1.07 -1.07 1.24
H 1.93 -1.75 1.02
H 0.83 -2.47 2.19
H -1.56 1.20 0.64
H 0.94 2.94 0.91
H -0.55 3.12 1.86
H -1.80 3.72 -0.24
H -0.23 4.34 -0.80
H 0.40 2.03 -1.55
H -1.34 1.78 -1.77

Changing bonds at start, saddle and product (Å; atoms numbered as listed): N3–C4 1.46, 1.84, 4.14; C1–C6 4.69, 2.02, 1.52


C#CC(C=C)N/C=C\C(F)(F)F → C#CC(C=C)/N=C/C=C(F)F.F (loss of hydrogen fluoride)

Reactant (Å):
C 0.98 0.37 -2.14
C 0.60 0.67 -0.89
N -0.60 0.44 -0.27
C -0.68 0.34 1.18
C -0.13 -0.96 1.70
C -0.88 -1.87 2.32
C 0.18 -0.41 -3.12
F 0.52 -1.71 -3.16
F 0.35 0.06 -4.36
F -1.14 -0.38 -2.86
C 0.00 1.48 1.81
C 0.58 2.39 2.35
H 1.95 0.68 -2.49
H 1.30 1.22 -0.27
H -1.23 -0.19 -0.75
H -1.74 0.40 1.44
H 0.93 -1.13 1.52
H -0.46 -2.80 2.66
H -1.93 -1.70 2.50
H 1.07 3.20 2.82

Transition state (Å), 37.4 kcal/mol above it:
C 0.96 0.82 -2.26
C 0.77 0.88 -0.87
N -0.22 0.23 -0.33
C -0.51 0.18 1.10
C -0.19 -1.20 1.63
C -1.12 -2.01 2.13
C 0.40 -0.21 -2.97
F 0.47 -1.45 -2.59
F 0.24 -0.13 -4.25
F -1.51 -0.22 -2.32
C 0.21 1.20 1.86
C 0.82 2.04 2.49
H 1.33 1.68 -2.81
H 1.38 1.52 -0.24
H -0.95 -0.12 -1.11
H -1.58 0.35 1.21
H 0.85 -1.49 1.58
H -0.86 -3.00 2.50
H -2.16 -1.72 2.17
H 1.33 2.77 3.05

Product (Å), at 14.8 kcal/mol:
C 0.92 0.96 -2.32
C 0.65 0.95 -0.89
N -0.23 0.20 -0.35
C -0.42 0.22 1.11
C -0.12 -1.16 1.63
C -1.07 -1.98 2.07
C 0.65 -0.04 -3.16
F 0.11 -1.18 -2.85
F 0.94 -0.00 -4.44
F -2.39 -1.04 -1.24
C 0.37 1.23 1.82
C 1.04 2.05 2.40
H 1.43 1.81 -2.75
H 1.23 1.65 -0.29
H -1.55 -0.66 -1.01
H -1.48 0.43 1.26
H 0.92 -1.46 1.62
H -0.83 -2.97 2.42
H -2.11 -1.69 2.07
H 1.61 2.77 2.93

Changing bonds at start, saddle and product (Å; atoms numbered as listed): N3–H15 1.01, 1.13, 1.71; C7–F10 1.35, 2.02, 3.73; F10–H15 2.12, 1.33, 0.95